Isomers, calculated energies in kcal/mol (gas phase, no zero-point energy; best shapes found)

| isomer | energy |
|---|---|
| C[C@H]1OCP([C@H](F)Br)O1 | 0.0 |
| CC(=O)OCPC(F)Br | 3.4 ± 0.6 |
| C=C(O)OCPC(F)Br | 32.2 ± 0.6 |

| isomer | energy |
|---|---|
| N#C/C=C(/O)CCC(=O)O | 0.0 |
| N#C[C@H]1OC(=O)CC[C@H]1O | 13.4 ± 0.7 |
| N#CCOC(=O)CCC=O | 17.0 ± 0.7 |
| N=C1O[C@@H]2CCC(=O)O[C@H]12 | 21.4 ± 0.7 |
| N#C[C@H]1OC(O)=CC[C@H]1O | 30.5 ± 0.7 |
| N=C=COC(=O)CCC=O | 48.4 ± 0.7 |
| N=C=COC(=O)C/C=C/O | 56.1 ± 0.7 |
| O=C1CCC(O)C=C=NO1 | 79.6 ± 0.7 |

| isomer | energy |
|---|---|
| OCC1=C(F)C(Cl)OC1 | 0.0 |
| F[C@]12COC[C@@]1(Cl)CO2 | 0.7 ± 0.6 |
| OCC1(Cl)COC=C1F | 1.7 ± 0.6 |

| isomer | energy |
|---|---|
| NCOC(=O)/C(=C\O)C(=O)S | 0.0 |
| NCOC(=O)C(C=O)C(=O)S | 12.3 ± 0.8 |
| NCOC(=O)C(C=O)C(O)=S | 13.6 ± 0.8 |
| NCO[C@]1(O)SC(=O)[C@H]1C=O | 22.9 ± 0.8 |
| NCOC(=O)C1=C(S)OC1O | 35.7 ± 0.8 |

| isomer | energy |
|---|---|
| C[C@H]1[C@@H](C)CCC[C@H]1O | 0.0 |
| CCC(C)CCCC=O | 12.1 ± 0.4 |
| C=CC(O)CCCCC | 23.0 ± 0.4 |

| isomer | energy |
|---|---|
| C=C[C@](O)(Cl)[C@@H](C)CCl | 0.0 |
| CC(CCl)/C(Cl)=C/CO | 3.1 ± 0.6 |
| C[C@H](CCl)[C@H](Cl)[C@H]1CO1 | 13.8 ± 0.6 |